Isomers by computed energy, kJ/mol (gas phase, electronic energies; best shapes found; ±3 kJ/mol)

C[C@H]1C=CN[C@@H]1C(F)(F)F  0
N=CCC/C=C/C(F)(F)F  49
C=CC(/N=C/C)C(F)(F)F  63
C=CNC(C=C)C(F)(F)F  87